Computed reactions, easiest found (electronic energies, gas phase; products apart; from a machine-learned potential)

From COCC(C=O)CCl
- C=C(C=O)CCl.CO: ΔE = 13.6 ± 0.6 kcal/mol, activation energy 53.6 ± 0.6 kcal/mol
- C=C(C=O)COC.Cl: ΔE = 14.6 ± 0.6 kcal/mol, activation energy 61.5 ± 0.6 kcal/mol
- C=O.CO/C=C\CCl: ΔE = 29.1 ± 0.6 kcal/mol, activation energy 71.4 ± 0.6 kcal/mol
- COC/C(=C/O)CCl: ΔE = 6.6 ± 0.6 kcal/mol, activation energy 72.5 ± 0.6 kcal/mol
- C=O.CC(C=O)CCl: ΔE = 9.0 ± 0.6 kcal/mol, activation energy 92.1 ± 2.1 kcal/mol

* * *

From O[C@@H](Cl)OC[C@H]1CO1
- Cl.O=COCC1CO1: ΔE = -3.9 ± 0.6 kcal/mol, activation energy 21.9 ± 0.6 kcal/mol
- O=CCl.OCC1CO1: ΔE = 7.7 ± 0.6 kcal/mol, activation energy 44.3 ± 0.6 kcal/mol
- O[C@H]1CO[C@H](Cl)OC1: ΔE = -25.7 ± 0.6 kcal/mol, activation energy 57.9 ± 0.6 kcal/mol
- CC(=O)COC(O)Cl: ΔE = -27.8 ± 0.6 kcal/mol, activation energy 63.3 ± 2.1 kcal/mol
- OC/C=C\OC(O)Cl: ΔE = -11.4 ± 0.6 kcal/mol, activation energy 65.3 ± 0.6 kcal/mol
- OC[C@@H]1CO[C@@]1(O)Cl: ΔE = -17.1 ± 0.6 kcal/mol, activation energy 78.4 ± 2.1 kcal/mol
- C=C1CO1.OC(O)Cl: ΔE = 21.0 ± 0.6 kcal/mol, activation energy 82.7 ± 0.6 kcal/mol

* * *

From C[C@@H]1[C@H]2C=CS[C@@]12C=O
- C=CC1C=CS/C1=C/O: ΔE = 4.9 ± 0.7 kcal/mol, activation energy 35.0 ± 0.7 kcal/mol
- C/C=C(C=O)/C=C\C=S: ΔE = 9.1 ± 0.6 kcal/mol, activation energy 50.5 ± 0.7 kcal/mol
- C[C@]12[C@@H]3C[C@H]1[C@@]2(C=O)S3: ΔE = 28.6 ± 0.6 kcal/mol, activation energy 84.9 ± 2.1 kcal/mol
- C[C@@H]1/C(=C/C=S)[C@H]1C=O: ΔE = 24.7 ± 0.6 kcal/mol, activation energy 95.6 ± 0.6 kcal/mol